Calculated reaction energies (gas phase, no zero-point energy; reactants and products apart; closed-shell steps only)

C[C@@]1(CCl)[C@@H:1]2[CH2:2][CH2:3][C@:4]12C>>CC(CCl)([CH:1]=[CH2:2])[C:4](C)=[CH2:3]
broken C1-C4, C2-C3
reaction energy -32 ± 3 kJ/mol

C[C@]1(CCl)[C@H]2C[CH2:1][C@:2]21[CH3:3]>>C[C@]1(CCl)[C@@H](C[CH3:1])[C:2]1=[CH2:3]
broken C1-C2, C3-H4; formed C1-H4
reaction energy 22 ± 3 kJ/mol


C[C:1]12C=[C:2](C[O:3]1)OC2>>C[C:1]1=C[C:2]2(C[O:3]2)OC1
broken C1-O3; formed C2-O3
reaction energy -273 ± 9 kJ/mol


C/N=C(\N)[C:2]#[N:3].FC1(Cl)CO[NH:1]1>>C/N=C(\N)[C:2]([N:1]1OCC1(F)Cl)=[NH:3]
broken N1-H4; formed N1-C2, H4-N3
reaction energy -48 ± 4 kJ/mol


CC=[C:1]=C(N)[SH:2]>>C/C=[CH:1]\C(N)=[S:2]
broken S2-H3; formed C1-H3
reaction energy -124 ± 2 kJ/mol

CC=C=C([NH2:1])[SH:2]>>CC=C=C([NH3+:1])[S-:2]
broken S2-H3; formed N1-H3
reaction energy 88 ± 2 kJ/mol

CC=[C:1]=C(S)[NH2:2]>>C/C=[CH:1]/C(S)=[NH:2]
broken N2-H3; formed C1-H3
reaction energy -90 ± 2 kJ/mol

CC=C=[C:1]([NH2:2])[SH:3]>>CC=C=[C:1]=[NH:2].[SH2:3]
broken C1-S3, N2-H4; formed S3-H4
reaction energy 102 ± 2 kJ/mol


C=CC[N:1](C)[C:2](C)(N)[OH:3]>>C=CC[NH:1]C.C[C:2](N)=[O:3]
broken N1-C2, O3-H4; formed N1-H4
reaction energy -6 ± 3 kJ/mol

C=CCN(C)[C:1](C)([NH2:2])[OH:3]>>C=CCN(C)[C:1](C)=[O:3].[NH3:2]
broken C1-N2, O3-H4; formed N2-H4
reaction energy -28 ± 3 kJ/mol

C=CC[N:1](C)[C:2](C)(O)[NH2:3]>>C=CC[NH:1]C.C[C:2](O)=[NH:3]
broken N1-C2, N3-H4; formed N1-H4
reaction energy 39 ± 3 kJ/mol

CN(C[CH:2]=[CH2:1])C(C)(N)[OH:3]>>CN1C[C@H:2]([CH3:1])[O:3][C@]1(C)N
broken O3-H4; formed C1-H4, C2-O3
reaction energy -62 ± 3 kJ/mol

C=[CH:1]C[N:2](C)C(C)(N)O>>C=[C-:1]C[NH+:2](C)C(C)(N)O
broken C1-H3; formed N2-H3
reaction energy 266 ± 3 kJ/mol

C=CCN(C)[C:1](O)([CH3:2])[NH2:3]>>C=CCN(C)[C:1](O)=[CH2:2].[NH3:3]
broken C1-N3, C2-H4; formed N3-H4
reaction energy 79 ± 3 kJ/mol


CCC1=N/[C:1](=C(/C)F)[O:2]C=C1>>CC/C(=C/C=[O:2])N=[C:1]=C(C)F
broken C1-O2
reaction energy 103 ± 3 kJ/mol

CCC1=N/C(=C(/C)F)O[CH:1]=[CH:2]1>>CCC1=N/C(=C(/C)F)O[C:1][CH2:2]1
broken C1-H3; formed C2-H3
reaction energy 199 ± 3 kJ/mol

CC[C:1]1=N/C(=C(\F)[CH3:2])OC=C1>>CC[CH:1]1C=COC(C(F)=[CH2:2])=N1
broken C2-H3; formed C1-H3
reaction energy 3 ± 3 kJ/mol


CC(C)(N(N)C[SiH3:2])[NH2:1]>>CC1(C)N(N)C[SiH2:2][NH:1]1.[H:3][H:4]
broken N1-H3, Si2-H4; formed N1-Si2, H3-H4
reaction energy 1 ± 2 kJ/mol

C[C:1](C)([NH2:2])[N:3](N)C[SiH3]>>C[C:1](C)=[NH:2].N[NH:3]C[SiH3]
broken C1-N3, N2-H4; formed N3-H4
reaction energy 71 ± 2 kJ/mol

CC(C)(N(N)[CH2:2][SiH3:3])[NH2:1]>>CC(C)(N(N)[CH3:2])[NH:1][SiH3:3]
broken N1-H4, C2-Si3; formed N1-Si3, C2-H4
reaction energy -50 ± 2 kJ/mol

CC(C)(N)[N:1]([NH2:2])[CH2:3][SiH3]>>CC(C)(N)/[N:1]=[CH:3]\[SiH3].[NH3:2]
broken N1-N2, C3-H4; formed N2-H4
reaction energy -46 ± 2 kJ/mol

C[C:2](N(N)C[SiH3])([CH3:1])[NH2:3]>>C[C:2](N(N)C[SiH3])=[CH2:1].[NH3:3]
broken C1-H4, C2-N3; formed N3-H4
reaction energy 78 ± 2 kJ/mol


BrC1S[N:3]=[N:2]1.SCC[SH:1]>>SCC[S:1][N:2]1C(Br)S[NH:3]1
broken S1-H4; formed S1-N2, H4-N3
reaction energy -15 ± 3 kJ/mol


F[C:1]1=[C:2]2OCC1[CH2:3]2>>F[C@:1]12[C@H](CO[C:2]1)[CH2:3]2
broken C2-C3; formed C1-C3
reaction energy -228 ± 9 kJ/mol

FC1=C2OC[CH:2]1[CH2:1]2>>FC1=[CH:2]COC1=[CH2:1]
broken C1-C2
reaction energy -447 ± 9 kJ/mol

F[C:1]1=C2CC1[CH2:2][O:3]2>>F[C@:1]12C(=[O:3])C[C@H]1[CH2:2]2
broken C2-O3; formed C1-C2
reaction energy -391 ± 9 kJ/mol


CC1=C[C:1]12N[S:2]2>>CC1=C[C:1]/1=[NH+]\[S-:2]
broken C1-S2
reaction energy -14 ± 2 kJ/mol

C[C:1]1=[CH:2][C:3]12[NH:4][S:5]2>>C[C:1]#[CH:2].[C:3](=[NH:4])=[S:5]
broken C1-C3, C2-C3, N4-S5
reaction energy -141 ± 2 kJ/mol

CC1=C[C:1]12S[NH:2]2>>CC1=C[C-:1]1[S+]=[NH:2]
broken C1-N2
reaction energy 56 ± 2 kJ/mol


CC[O:1][CH:2](CN)[CH2:3][PH:4]C>>CC[O:1][PH:4]C.NC[CH:2]=[CH2:3]
broken O1-C2, C3-P4; formed O1-P4
reaction energy 46 ± 3 kJ/mol

CC[O:1][CH:2](CN)[CH2:3]PC>>CC[OH:1].CP/[CH:3]=[CH:2]/CN
broken O1-C2, C3-H4; formed O1-H4
reaction energy 70 ± 3 kJ/mol

CPCC(CN)[O:3][CH2:2][CH3:1]>>CPCC(CN)[OH:3].[CH2:1]=[CH2:2]
broken C1-H4, C2-O3; formed O3-H4
reaction energy 66 ± 3 kJ/mol

CC[O:1][CH:2](CPC)[CH2:3]N>>CC[OH:1].CPC/[CH:2]=[CH:3]\N
broken O1-C2, C3-H4; formed O1-H4
reaction energy 46 ± 3 kJ/mol


CC[BH-:1]1C([CH:2]=[O:3])[S+:4]1[SH:5]>>CC[BH:1]C1[CH:2]([OH:3])[S:4]1=[S:5]
broken B1-S4, S5-H6; formed C2-S4, O3-H6
reaction energy 66 ± 2 kJ/mol

CC[BH-:1]1[CH:2](C=O)[S+:3]1S>>CC[B:1]([CH2:2]C=O)[S:3]S
broken B1-H4, C2-S3; formed C2-H4
reaction energy -109 ± 2 kJ/mol

CC[BH-:1]1[S+](S)[CH:2]1[CH:3]=O>>CC[BH2-:1][S+](S)[CH:2]=[C:3]=O
broken B1-C2, C3-H4; formed B1-H4
reaction energy 90 ± 2 kJ/mol

CC[BH-:1]1[CH:2](C=[O:3])[S+:4]1S>>CC[BH:1]/[C:2](=C\[OH:3])[S:4]S
broken B1-S4, C2-H5; formed O3-H5
reaction energy 14 ± 2 kJ/mol